Computed reactions, easiest found (electronic energies, gas phase; products apart; ±0.7 kcal/mol)

reaction, barrier, reaction energy (kcal/mol)
CNN1CC1=S>>C=C1SN1NC  19.7  -1.7
CNN1CC1=S>>C=N.SC1=NC1  40.6  1.4
CCC1(N=N)NCCC1=O>>CCC1=C(O)CCN1.N#N  9.6  -38.0
CCC1(N=N)NCCC1=O>>CC/C(=N/N)NCC=C=O  49.2  12.7
CCC1(N=N)NCCC1=O>>C=NC(CC)(N=N)C(C)=O  67.6  17.7